Computed activation energies (gas phase, electronic energies; from a machine-learned potential)

COC1(N)CC1=S
* C=C([S-])C(=[NH2+])OC, barrier 11.2 ± 0.5 kcal/mol  (ring opening)
* C=C1SC1(N)OC, barrier 13.0 ± 0.5 kcal/mol  ([1,3] shift of a group)
* C=C(OC)C(N)=S, barrier 49.6 ± 0.5 kcal/mol
* C=O.NC1=C(S)C1, barrier 50.4 ± 0.5 kcal/mol  (loss of formaldehyde)
* C=C(N)C(=S)OC, barrier 53.0 ± 2.1 kcal/mol
* CO[C@@]12C[C@@]1(S)N2, barrier 62.8 ± 0.5 kcal/mol
C=NC(C)(C)C(C)CO
* CC1COCNC1(C)C, barrier 53.8 ± 0.7 kcal/mol
* C=CCO.CN=C(C)C, barrier 59.4 ± 0.6 kcal/mol
* C=NC(C)(C)C(=C)C.O, barrier 75.2 ± 0.6 kcal/mol  (loss of water)
* C#N.CC(C)C(C)CO, barrier 76.4 ± 2.1 kcal/mol  (loss of hydrogen cyanide)
* CC1CON(C)C1(C)C, barrier 78.4 ± 0.6 kcal/mol
* C.C#[N+][C-](C)C(C)CO, barrier 87.2 ± 0.6 kcal/mol  (loss of methane)
* C=NC(C)(C)CC.C=O, barrier 95.7 ± 0.7 kcal/mol  (loss of formaldehyde)
C/C=C/C1(F)CO1
* C/C=C/C(F)C=O, barrier 49.3 ± 2.1 kcal/mol
* C=[O+][C-](F)/C=C/C, barrier 51.2 ± 2.1 kcal/mol  (ring opening)
* CC=C=C(F)CO, barrier 59.8 ± 0.6 kcal/mol
* C/C=C/C(=O)CF, barrier 61.0 ± 0.5 kcal/mol
* CC/C=C(/F)C=O, barrier 68.4 ± 2.1 kcal/mol
* C=C/C=C(\F)CO, barrier 77.2 ± 0.5 kcal/mol
C[C@@]1(O)C(=O)[C@]2(N)[C@H]1C[C@@H]2F
* C[C@@]12O[C@]1(O)[C@]1(N)[C@H]2C[C@@H]1F, barrier 50.4 ± 0.8 kcal/mol
* CC(=O)[C@@H]1C[C@H](F)[C@H]1N.[C-]#[O+], barrier 68.1 ± 0.8 kcal/mol  (loss of carbon monoxide)